Addition: 6 computed examples (gas phase, no zero-point energy; relative to separate molecules; closed-shell steps only)

barrier, reaction energy in eV
C=O.N#CC1CC=NC1=O | [CH]O[C@@H]1C[C@@H](C#N)C(=O)N1 | 1.57 ± 0.03 | +1.06 ± 0.03
Fc1ccc(CN=C=S)cc1.[SiH4] | F[C@H]1C=C[C@@]([SiH3])(CN=C=S)C=C1 | 2.10 ± 0.04 | +0.20 ± 0.04
NN.S=C=NCC1CC1 | NNS/C=N/CC1CC1 | 2.61 ± 0.09 | +0.17 ± 0.03
C#CCN=C=S.CC(=O)O | CC(O)OC=C=CN=C=S | 2.50 ± 0.03 | +0.35 ± 0.03
N#Cc1ccc(CN=C=S)cc1.O=CO | N#CC1=CCC(CN=C=S)(OC=O)C=C1 | 2.85 ± 0.05 | +0.80 ± 0.05
CBC.N#CCN=C=S | CB(C)N=CCN=C=S | 0.41 ± 0.03 | -1.85 ± 0.03